Computed reactions and barriers (gas phase, electronic energies; relative to separate molecules; from a machine-learned potential, ±0.8 kcal/mol)

C1SN1S[C:2]#[N:1].OC1([BH2:3])C[NH:4]1 → OC12C[N+:4]1([C:2](SN1CS1)=[NH:1])[BH2-:3]2 (two become one): broken N4–H5; formed N1–H5, C2–N4, B3–N4; barrier 51 kcal/mol   energy change -20 kcal/mol